Partners for CS(=O)(=O)CS: lowest calculated barriers found (electronic energies, gas phase; relative to separate molecules; closed-shell steps only; machine-learned potential)

| partner | products | barrier (kJ/mol) | reaction energy (kJ/mol) |
|---|---|---|---|
| 1,3-butadiene | C=CC(C)SCS(C)(=O)=O | 166 ± 9 | -90 ± 3 |
| silane | C[SH](=O)(CS)O[SiH3] | 174 ± 2 | 114 ± 2 |
| furan | CS(=O)(=O)CSC1CC=CO1 | 182 ± 3 | -14 ± 3 |
| ethanol | CCOS(C)(=O)(O)CS | 186 ± 3 | 176 ± 3 |
| cyclopentadiene | CS(=O)(=O)CSC1CC=CC1 | 197 ± 3 | -72 ± 3 |
| methyl vinyl ether | COC(C)OS(C)(=O)=CS | 201 ± 3 | 87 ± 3 |
| hydrogen cyanide | CS(=O)(=CS)OC=N | 220 ± 2 | 156 ± 2 |
| 1-methoxybutadiene | C=CCC(OC)OS(C)(=O)=CS | 226 ± 4 | 123 ± 4 |
| hydrazine | CS(=O)(O)(CS)NN | 229 ± 3 | 198 ± 2 |
| methylamine | CNS(C)(=O)(O)CS | 235 ± 2 | 215 ± 2 |
| trimethylphosphine | CP(C)CS(C)(=O)(O)CS | 337 ± 3 | 246 ± 3 |